Lowest calculated barriers found (gas phase, no zero-point energy; reactants and products apart; closed-shell steps only; machine-learned potential)

**COCC/N=C/Cl**
1. C=COC.N=CCl; ΔE +14.2 ± 0.5 kcal/mol   Ea = 68.9 ± 0.5 kcal/mol
2. C.O=CC/N=C/Cl; ΔE +1.5 ± 0.5 kcal/mol   Ea = 89.9 ± 2.1 kcal/mol  (loss of methane)
3. C=NC(C)Cl.C=O; ΔE +8.3 ± 0.5 kcal/mol   Ea = 90.7 ± 0.5 kcal/mol  (loss of formaldehyde)
**CC1=NCOC1Br**
1. Br.Cc1cocn1; ΔE +4.0 ± 0.5 kcal/mol   Ea = 31.9 ± 0.5 kcal/mol  (loss of hydrogen bromide)
2. C=NC(C)C(=O)Br; ΔE +6.5 ± 0.5 kcal/mol   Ea = 61.4 ± 0.5 kcal/mol
3. C=C1NCOC1Br; ΔE +13.2 ± 0.5 kcal/mol   Ea = 79.7 ± 0.5 kcal/mol  ([1,3] hydrogen shift)
**C=C/C=C/OC.C=NCCO**
1. COC1C=CCCN1CCO; ΔE -32.4 ± 0.8 kcal/mol   Ea = 21.9 ± 0.8 kcal/mol  ([4+2] cycloaddition)
2. COC1C=CCN(CCO)C1; ΔE -29.2 ± 0.8 kcal/mol   Ea = 34.0 ± 0.8 kcal/mol  ([4+2] cycloaddition)
3. CO/C=C/C(C)C/N=C/CO; ΔE -24.9 ± 0.8 kcal/mol   Ea = 34.6 ± 0.8 kcal/mol  (addition)